Calculated reaction energies (gas phase, electronic energies; from a machine-learned potential, ±0.5 kcal/mol)

**C[C@@]12B(O)[C@H]1C2=O**
  CC1=[B-](O)C1C#[O+]   ΔE = 24.2 kcal/mol
  C=C1B(O)C=C1O   ΔE = -11.2 kcal/mol
  CC1(B=O)CC1=O   ΔE = -7.6 kcal/mol
  C[C@H]1C(=O)[C@@H]1B=O   ΔE = -9.2 kcal/mol